Calculated reaction energies (electronic energies, gas phase; reactants and products apart; closed-shell steps only)

C=P.Cl[SiH2]Cl
→ PC[SiH](Cl)Cl: ΔE -37.9 ± 0.4 kcal/mol
→ Cl[SiH2]CPCl: ΔE -16.6 ± 0.3 kcal/mol
→ ClCP[SiH2]Cl: ΔE +1.2 ± 0.3 kcal/mol
→ C=P[SiH](Cl)Cl.[H][H]: ΔE -0.7 ± 0.4 kcal/mol

Cl[SiH2]Cl.S
→ Cl.S[SiH2]Cl: ΔE +8.8 ± 0.3 kcal/mol
→ S[SiH](Cl)Cl.[H][H]: ΔE -10.3 ± 0.3 kcal/mol

N=C=C(F)OCO
→ C=O.N=CC(=O)F: ΔE -25.6 ± 0.5 kcal/mol
→ C=O.N=C=C(O)F: ΔE +15.6 ± 0.5 kcal/mol

CC(=O)O[SiH2]Cl.CO
→ CO[SiH2]OC(C)=O.Cl: ΔE -3.4 ± 0.6 kcal/mol
→ CO[SiH](Cl)OC(C)=O.[H][H]: ΔE -24.5 ± 0.6 kcal/mol
→ COC(C)(O)O[SiH2]Cl: ΔE -2.4 ± 0.6 kcal/mol
→ COC(C)=O.O[SiH2]Cl: ΔE -6.2 ± 0.6 kcal/mol

CC[SiH2]Cl.O
→ CC[SiH](O)Cl.[H][H]: ΔE -21.5 ± 0.3 kcal/mol
→ CC.O[SiH2]Cl: ΔE -23.8 ± 0.3 kcal/mol

C[C@H](O)[C@H](C)/C=C\S
→ C[C@H](O)[C@H](C)CC=S: ΔE +0.8 ± 0.6 kcal/mol
→ C/C=C\CS.CC=O: ΔE +15.8 ± 0.6 kcal/mol
→ C/C=C\CS.C=CO: ΔE +25.0 ± 0.6 kcal/mol
→ C/C=C(C)/C=C\S.O: ΔE +13.0 ± 0.6 kcal/mol
→ C/C=C/C=S.CCO: ΔE +19.9 ± 0.6 kcal/mol
→ C=CC(C)/C=C\S.O: ΔE +16.7 ± 0.6 kcal/mol
→ C/C=C\C=S.CCO: ΔE +21.8 ± 0.6 kcal/mol

C[C@H]1CSC[C@H](CO)N1C
→ C=C1CSCC(C)N1C.O: ΔE +4.0 ± 0.7 kcal/mol
→ C=C(CO)N(C)C(C)CS: ΔE +14.1 ± 0.7 kcal/mol
→ C=NC(C)CSCCCO: ΔE +10.0 ± 0.7 kcal/mol

NC1(S)CCNNC1
→ [NH3+]C1([S-])CCNNC1: ΔE +19.0 ± 0.6 kcal/mol
→ N=C1CCNNC1.S: ΔE +17.2 ± 0.6 kcal/mol
→ CNNCCC(N)=S: ΔE +3.9 ± 0.6 kcal/mol

C=C1[C@H](C)[C@H]1N.CCC1=C[SiH2]1
→ CC[C@]1(CC2=C(C)[C@H]2N)C[SiH2]1: ΔE -19.5 ± 0.8 kcal/mol

C=C(N)C(C)(C)C(OC)SC
→ [CH2-][S+]1C(OC)C(C)(C)C1(C)N: ΔE +40.4 ± 0.8 kcal/mol
→ COC(SC)C(C)(C)C(C)=N: ΔE -4.6 ± 0.8 kcal/mol
→ C=C(N)C(C)(C)[CH-][SH+]C.C=O: ΔE +70.7 ± 0.8 kcal/mol
→ C=C(N)C[C@H](C)[C@@H](OC)SC: ΔE -1.6 ± 0.8 kcal/mol

C=C(C)[C@@]1(C)CC[C@H](C)CC1
→ C=C1CCC(C)CC1.C=CC: ΔE +22.8 ± 0.5 kcal/mol

C#CC(Br)=C=C(C)C
→ Br.C#CC#CC(=C)C: ΔE +13.4 ± 0.6 kcal/mol
→ C#CC#CC(C)(C)Br: ΔE -4.2 ± 0.6 kcal/mol
→ C=C(C)C1=C(Br)C1=C: ΔE +4.4 ± 0.6 kcal/mol